Calculated reaction path (gas phase, no zero-point energy; ±0.8 kcal/mol)

NS(=O)(=O)Cc1ccccc1 → N=S(=O)(O)Cc1ccccc1 ([1,3] hydrogen shift)

20
reactant, positions in Å
C 0.525 1.565 -0.253
S 1.741 0.995 -1.423
O 1.046 0.367 -2.500
O 2.653 2.070 -1.648
N 2.553 -0.155 -0.575
C -0.405 0.485 0.203
C -1.497 0.116 -0.582
C -2.353 -0.895 -0.163
C -2.124 -1.547 1.045
C -1.035 -1.187 1.830
C -0.179 -0.176 1.409
H 1.085 2.006 0.569
H 0.004 2.356 -0.791
H 2.340 -1.086 -0.900
H 3.543 0.044 -0.567
H -1.666 0.615 -1.526
H -3.197 -1.172 -0.777
H -2.792 -2.330 1.373
H -0.853 -1.690 2.769
H 0.673 0.102 2.017

20
transition state, 47.2 kcal/mol above the reactant
C 0.563 1.481 -0.239
S 1.769 0.761 -1.334
O 1.091 0.312 -2.507
O 2.852 1.815 -1.481
N 2.734 -0.202 -0.549
C -0.429 0.451 0.211
C -1.531 0.136 -0.583
C -2.435 -0.836 -0.170
C -2.241 -1.499 1.037
C -1.141 -1.192 1.829
C -0.236 -0.222 1.416
H 1.131 1.899 0.588
H 0.099 2.285 -0.808
H 2.620 -1.190 -0.735
H 3.485 0.862 -1.000
H -1.671 0.643 -1.528
H -3.286 -1.074 -0.790
H -2.946 -2.253 1.359
H -0.987 -1.706 2.768
H 0.625 0.015 2.027

20
product, +25.4 kcal/mol relative to the reactant
C 0.632 1.414 -0.196
S 1.831 0.602 -1.244
O 1.158 0.255 -2.456
O 2.780 1.855 -1.466
N 2.714 -0.367 -0.498
C -0.407 0.423 0.231
C -1.505 0.150 -0.584
C -2.446 -0.794 -0.198
C -2.297 -1.476 1.005
C -1.202 -1.213 1.821
C -0.259 -0.268 1.433
H 1.190 1.812 0.649
H 0.215 2.230 -0.782
H 2.397 -1.321 -0.619
H 3.682 1.529 -1.345
H -1.609 0.669 -1.527
H -3.295 -0.999 -0.835
H -3.030 -2.212 1.306
H -1.081 -1.740 2.756
H 0.598 -0.065 2.061

Changing bonds at start, saddle and product (Å; atoms numbered as listed): N5-H15 1.01, 1.38, 2.29; O4-H15 2.46, 1.24, 0.97